Isomers by computed energy, kcal/mol (gas phase, electronic energies; best shapes found; machine-learned potential, ±0.5 kcal/mol)

isomer,energy
C=CC(N)OC#CF,0
C=CC(C#CF)ON,26
NO[C@@H]1C2=C(F)C[C@H]21,47

isomer,energy
N#C/C(Cl)=C(\S)Cl,0
N=C1SC(Cl)=C1Cl,11
N=C(Cl)C(Cl)=C=S,12
N=C=C(Cl)C(=S)Cl,16

isomer,energy
CC1=CCC(=O)C1=O,0
CC1=C(O)C(=O)C=C1,8
CC1=CC=C(O)C1=O,9
CC(=C=O)/C=C\C=O,23
C=C1C(=O)[C@@]2(O)C[C@@H]12,42

isomer,energy
C=C1CC(Cl)C(C)(C)C(=O)S1,0
CC1(C)C(=O)CC(=S)CC1Cl,0
C=C=CC(Cl)C(C)(C)C(=O)S,32
C#CCC(Cl)C(C)(C)C(O)=S,36